Lowest calculated barriers found (electronic energies, gas phase; products apart; closed-shell steps only; machine-learned potential)

CC(=N)OC(O)S

| product | barrier (kJ/mol) | reaction energy (kJ/mol) |
|---|---|---|
| CC(N)=O.OC=S | 55 ± 2 | -21 ± 2 |
| CC(N)=O.O=CS | 55 ± 2 | -25 ± 2 |
| CC(=N)O.OC=S | 177 ± 2 | +23 ± 2 |
| CC(=N)OC=O.S | 184 ± 2 | +24 ± 2 |

CCN=C=C(CC)OO

| product | barrier (kJ/mol) | reaction energy (kJ/mol) |
|---|---|---|
| C=C.CCC(C#N)OO | 161 ± 3 | -25 ± 3 |

COC#CCCOO

| product | barrier (kJ/mol) | reaction energy (kJ/mol) |
|---|---|---|
| C=C=C(O)OC.C=O | 181 ± 8 | -204 ± 1 |

N=CC1OCC(S)=NO1

| product | barrier (kJ/mol) | reaction energy (kJ/mol) |
|---|---|---|
| N=CC1OCC(=S)NO1 | 125 ± 3 | -8 ± 3 |
| C=C(S)N=O.N=CC=O | 204 ± 3 | +123 ± 3 |
| N=CC(=O)OCC(=N)S | 214 ± 9 | -199 ± 3 |
| N/C=C1/OCC(S)=NO1 | 306 ± 3 | +18 ± 3 |

C/N=C(\C)OC#CS

| product | barrier (kJ/mol) | reaction energy (kJ/mol) |
|---|---|---|
| CC(=O)N(C)C#CS | 124 ± 2 | -125 ± 2 |
| C/N=C(\C)OC=C=S | 183 ± 2 | -76 ± 2 |

CC1=N[C@@]2([BH2-][NH2+]C=CC2)[C@H]1N

| product | barrier (kJ/mol) | reaction energy (kJ/mol) |
|---|---|---|
| CC(=C\N)/N=C1\[BH2-][NH2+]C=CC1 | 119 ± 3 | +9 ± 3 |

C[C@@H]1C[C@H](N)OS1

| product | barrier (kJ/mol) | reaction energy (kJ/mol) |
|---|---|---|
| CC(CC=N)SO | 203 ± 2 | +32 ± 2 |
| CC(/C=C/N)SO | 228 ± 2 | +44 ± 2 |
| C=CCC(N)OS | 299 ± 9 | +89 ± 2 |
| C/C=C/C(N)OS | 301 ± 9 | +81 ± 2 |
| CC1C=COS1.N | 307 ± 2 | +86 ± 2 |

SC/C=N/OC1=NOC1

| product | barrier (kJ/mol) | reaction energy (kJ/mol) |
|---|---|---|
| N#CCS.O=C1CON1 | 88 ± 3 | -160 ± 3 |